[4+2] cycloaddition, calculated reaction energy and barrier (electronic energies, gas phase; relative to separate molecules; from a machine-learned potential, ±4 kJ/mol)

(reaction energy, barrier; kJ/mol)
N=CC(O)=C=O.O/N=c1\ccnns1>>N=C[C@]1(O)C(=O)[C@H]2C=NN1S/C2=N/O  -116  125
C=C(Br)C(=O)S.C=C(Cl)C(C)Cl>>C[C@H](Cl)[C@@]1(Cl)COC(S)=C(Br)C1  -91  134
C#C/C(C)=N/N.FC1=C2SN2S1>>CC1=C=C[C@]23SN2S[C@]3(F)N1N  -244  37
C/C=C/C=S.CCO/N=C/Br>>CCON1SC=C[C@H](C)[C@H]1Br  -101  61
N=CC(O)=C=O.O/N=c1\ccnns1>>O=C1C(O)=CN[C@H]2N=NS/C(=N/O)[C@@H]12  -203  101
FC1NC1=S.S=c1nc(Cl)oo1>>F[C@H]1N[C@]12SC1=N[C@@](Cl)(OO1)S2  69  122
C/C(=C\Br)CN.N=C=C=CC=O>>C[C@]1(CN)C(=C=N)C=CO[C@@H]1Br  -202  93
C#CCC=O.C=CC(O)=C=N>>N=C1C=C(CC=O)CC=C1O  -373  94
C#CC(N)=C=C.C1=CC2=C(N1)N2>>C=C1C(N)=C=C[C@H]2NC3=C(N3)[C@@H]12  -129  111
C=C(Br)C(=O)S.C=C(Cl)C(C)Cl>>C[C@H](Cl)[C@]1(Cl)COC(S)=C(Br)C1  -95  126
NCO/C=C/S.O=NC(=O)Cl>>NCO[C@H]1ON=C(Cl)O[C@@H]1S  -165  35
C1=C2OC2SN1.PC1=CCC=C1>>PC1=C[C@H]2C[C@@H]1[C@H]1NS[C@@H]3O[C@@]231  -312  11